Isomers, calculated energies in kcal/mol (electronic energies, gas phase; best shapes found; from a machine-learned potential)

isomer,energy
N#C[C@@]1(N)CS[C@@H]1N,0.0
N#CC(N)(C=N)CS,3.3 ± 0.6
N=C=C(N)CSC=N,27.7 ± 0.6
N#C[C-]([NH3+])CSC=N,35.9 ± 0.6

isomer,energy
C=C/C(Cl)=C\C=C\Cl,0.0
C#C/C(Cl)=C/C(C)Cl,17.0 ± 0.6
C=C=C(Cl)[C@@H]1C[C@H]1Cl,26.3 ± 0.6
ClC1=C2C[C@@H](Cl)C[C@@H]12,34.2 ± 0.6

isomer,energy
C=C(C(C)=S)C(C)N,0.0
C[C@@H](N)[C@@H]1CCC1=S,5.2 ± 0.6
C=C(S)C(=C)C(C)N,6.3 ± 0.6
C/C(=C1/CS1)C(C)N,9.7 ± 0.6
CC(N)C1=C(S)CC1,10.7 ± 0.6

isomer,energy
CSC(C)C(F)=S,0.0
CCSCC(F)=S,0.2 ± 0.5
C[C@@H]1SC[C@]1(F)S,1.6 ± 0.5

isomer,energy
CC(C=N)C(=O)CF,0.0
C/C(C=N)=C(\O)CF,4.3 ± 0.6
CC(=C/N)/C(O)=C\F,11.8 ± 0.6
CC(C=N)/C(O)=C\F,12.3 ± 0.6

isomer,energy
CC1CN=C=CCN1,0.0
CCNC=C=C=NC,5.0 ± 0.6
C=N[C]C1CCNC1,9.7 ± 0.6
C=NC#CCNCC,14.4 ± 0.6
CC[NH+]1C[C-]=C=NC1,64.2 ± 0.6

isomer,energy
FC1=NCCCC1,0.0
N#CCCCCF,4.6 ± 0.5
N=C1CCCC1F,6.6 ± 0.5
N=C1CCC1CF,27.0 ± 0.5
N=C=CCCCF,32.1 ± 0.5

isomer,energy
C=C1SCN=C1NCC#N,0.0
C#C/C(=N\CS)NCC#N,40.3 ± 0.7
C=C=C(/N=C\S)NCC#N,43.8 ± 0.7
N#CCNC1=C=CSCN1,44.8 ± 0.7
C=NC(=C=CS)NCC#N,45.6 ± 0.7
C#C/C(NC[S-])=[NH+]/CC#N,64.5 ± 0.7

isomer,energy
CC(N)CCC#N,0.0
N=C1CCCC1N,1.5 ± 0.5
N#CCCCCN,2.0 ± 0.5
CCCCNC#N,8.9 ± 0.5
N=C=CCCCN,29.9 ± 0.5
NCC1CC[C]N1,40.0 ± 0.5
N=C1CC1CCN,41.4 ± 0.5
[C]1CCCCNN1,64.4 ± 0.5

isomer,energy
CC#CCCCCC,0.0
C=C=C(C)CCCC,1.5 ± 0.3
CCCCC1C=C1C,20.6 ± 0.3